Easiest reactions found, calculated (gas phase, no zero-point energy; products apart; machine-learned potential, ±0.6 kcal/mol)

# CN1[C@](C)(O)[C@@]1(O)ON

| product | barrier (kcal/mol) | reaction energy (kcal/mol) |
|---|---|---|
| CNC(O)(ON)C(C)=O | 35.6 | -24.6 |
| C/N=C(\ON)C(C)=O.O | 40.9 | -6.1 |
| CN1C(=O)C1(C)O.NO | 51.6 | 15.4 |